Computed activation energies (gas phase, electronic energies; relative to separate molecules; ±2 kJ/mol)

product, barrier (kJ/mol)

Reactions of CC1=NC1(C)O.COC1(C)CN1
CO[C@]1(C)CN1[C@]1(C)N[C@]1(C)O	147  (addition)
Reactions of O=C1CC1=C=C(Cl)Br
O=C=C1C/C1=C(\Cl)Br	148  ([1,3] shift of a group)
Br.O=C1C=C1C#CCl	232  (loss of hydrogen bromide)
Cl.O=C1C=C1C#CBr	261  (loss of hydrogen chloride)
O=C=CC#CC(Cl)Br	278